Easiest reactions found, calculated (gas phase, electronic energies; relative to separate molecules; ±0.04 eV)

{"reactant": "C#CN(N)CC.OCC1(P)CS1", "reactions_ev": [{"product": "C=C(OCC1(P)CS1)N(N)CC", "barrier": 1.52, "reaction_energy": -1.63, "type": "addition"}, {"product": "CCN(N)C1=CCC(P)(CO)S1", "barrier": 2.04, "reaction_energy": -2.52}]}